Calculated relative energies of isomers, eV (gas phase, electronic energies; best shapes found; ±0.03 eV)

O=C1S[C@@H](S)[C@@H](O)C1=O  0.00
O=C1C(O)=CSC1(O)S  0.22
O=C(S)C(=O)C(O)C=S  0.60
O=C1C(=S)O[C@@H](S)[C@@H]1O  0.61
O=C(C(O)=S)C(O)C=S  0.74
O=C1S[C@@]1(O)[C@H](O)C=S  1.16
O=C(C(O)=S)[C@@H]1O[C@H]1S  1.27

---

CC(C)=C1CCOC1O  0.00
C=C1[C@@H](OC)OC[C@@H]1C  0.61
C=C(C)C(=C)C(O)OC  0.86
COC(O)C1=C(C)CC1  1.14
C=C1C(OC)OC1(C)C  1.18